Computed reactions, easiest found (electronic energies, gas phase; products apart; ±0.6 kcal/mol)

Reactions of CCC#C/C(=C\N)CO
1. CCC=C=C(C=N)CO; activation energy 46.8 kcal/mol, energy change 2.8 kcal/mol  ([1,5] hydrogen shift)
2. C=O.CCC#C/C=C\N; activation energy 69.6 kcal/mol, energy change 20.1 kcal/mol  (loss of formaldehyde)
3. CC/C=C/C(C=N)=C/O; activation energy 69.6 kcal/mol, energy change -22.7 kcal/mol
4. NCC(=C=C1CC1)CO; activation energy 91.0 kcal/mol, energy change 28.4 kcal/mol